Isomers by computed energy, eV (gas phase, electronic energies; best shapes found; from a machine-learned potential, ±0.03 eV)

isomer,energy
CC(F)=C=N,0.00
CC#CNF,2.30
CC1=CN1F,2.58

---

isomer,energy
CS[C@H]1CC=C[C@H](F)[SiH2]1,0.00
C[SiH2]C(/C=C/F)CC=S,0.46
CS[C@H]1C[C@H](/C=C/F)[SiH2]1,0.65

---

isomer,energy
COC1=NC(Cl)(Br)CN1,0.00
CN(C)C(=O)/N=C(/Cl)Br,0.02
C/N=C(\N=C(\Cl)Br)OC,0.89
C=N/C(=N\C(Cl)Br)OC,1.02
CN=C=NC(Cl)(Br)OC,1.20

---

isomer,energy
CCC(=O)CC(=N)O,0.00
CCC1(O)CC(=O)N1,0.11
C=C(O)/N=C(\O)CC,0.47
C=C(O)/N=C(/O)CC,0.53
CCC1(O)CC(O)=N1,0.79